Computed reactions and their energies (electronic energies, gas phase; products apart; closed-shell steps only; from a machine-learned potential, ±0.6 kcal/mol)

CCOC(=O)OCS

| product | reaction energy (kcal/mol) |
|---|---|
| C=S.CCOC(=O)O | 18 |
| C=C.O=C(O)OCS | 18 |
| CCO.O=C1OCS1 | 24 |
| C=O.CCOC(=O)S | 23 |
| CCOCS.O=C=O | -1 |
| CCOC(=O)OC=S.[H][H] | 32 |
| CC=O.O[C]OCS | 66 |


C/C(C#CN)=C(/O)S

| product | reaction energy (kcal/mol) |
|---|---|
| CC(=C=CN)C(=O)S | -17 |
| CC(=C=S)C#CN.O | 20 |
| CC(=C=C=[NH2+])C(O)[S-] | 44 |
| CC(=C=O)C#CN.S | 19 |


CC(=O)COC(=O)OCc1ccccc1

| product | reaction energy (kcal/mol) |
|---|---|
| C=C1C=CC=CC1OC(=O)OCC(C)=O | 30 |


C[C@H]1O/C(=N\O)[C@@H](C(=O)S)O1

| product | reaction energy (kcal/mol) |
|---|---|
| C[C@H]1O/C(=N\O)[C@@H](C(O)=S)O1 | 4 |
| C=COC(C(=O)S)/C(O)=N/O | 14 |
| C=CO/C(=N\O)C(O)C(=O)S | 19 |
| CC1OC(NO)=C(C(=O)S)O1 | 9 |